Calculated reaction path (gas phase, electronic energies; from a machine-learned potential, ±0.4 kcal/mol)

C/C(CCl)=N\P → C/C(CCl)=[NH+]\[PH-] ([1,2] hydrogen shift)

Reactant (Å):
C -0.79 -0.62 -0.76
C 0.08 -0.04 0.32
C -0.32 -0.31 1.75
Cl -0.33 -2.06 2.10
N 1.11 0.69 0.14
P 1.73 1.01 -1.42
H -1.43 0.17 -1.16
H -0.18 -1.00 -1.58
H -1.41 -1.42 -0.39
H 0.39 0.16 2.42
H -1.33 0.05 1.95
H 0.58 1.44 -2.13
H 2.18 2.32 -1.15

Transition state (Å), 51.8 kcal/mol above it:
C -0.63 -0.95 -0.82
C -0.03 -0.03 0.19
C -0.55 -0.01 1.59
Cl -0.27 -1.60 2.39
N 0.94 0.79 -0.11
P 1.45 1.09 -1.78
H -1.28 -0.38 -1.50
H 0.16 -1.39 -1.43
H -1.21 -1.74 -0.35
H -0.02 0.74 2.17
H -1.62 0.16 1.63
H 0.76 1.93 -0.53
H 2.59 1.80 -1.34

Product (Å), at 12.9 kcal/mol:
C -0.72 -0.89 -0.91
C -0.18 0.06 0.09
C -0.64 0.11 1.48
Cl 0.08 -1.25 2.47
N 0.87 0.79 -0.28
P 1.66 0.78 -1.80
H -1.00 -0.35 -1.83
H 0.05 -1.61 -1.20
H -1.59 -1.42 -0.52
H -0.34 1.02 1.98
H -1.71 -0.02 1.56
H 1.24 1.40 0.44
H 2.55 1.80 -1.38

Bond lengths, start to saddle to product (Å; atoms in order): P6–H12 1.42, 1.66, 2.35; N5–H12 2.45, 1.23, 1.01


CC1=CCCCC1C=O → C=C1[C@@H]2CCC[C@H]1[C@@H]2O

Reactant (Å):
C -2.12 -0.03 -1.25
C -0.72 0.02 -0.72
C 0.27 0.65 -1.35
C 1.69 0.71 -0.87
C 1.81 0.31 0.59
C 0.99 -0.94 0.88
C -0.49 -0.72 0.59
C -1.16 0.08 1.69
O -2.30 -0.07 2.04
H -2.39 -1.05 -1.54
H -2.23 0.62 -2.13
H -2.84 0.28 -0.50
H 0.05 1.14 -2.29
H 2.30 0.04 -1.49
H 2.09 1.71 -1.03
H 1.47 1.14 1.22
H 2.86 0.14 0.85
H 1.35 -1.75 0.25
H 1.12 -1.26 1.92
H -1.03 -1.67 0.55
H -0.53 0.86 2.16

Transition state (Å), 63.2 kcal/mol above it:
C -1.99 -0.37 -1.42
C -0.73 -0.21 -0.87
C 0.11 0.90 -1.03
C 1.55 0.94 -0.59
C 1.86 0.14 0.66
C 1.02 -1.14 0.75
C -0.45 -0.85 0.47
C -0.99 0.36 1.17
O -2.27 0.60 1.09
H -2.51 -1.31 -1.28
H -2.31 0.26 -2.25
H -2.54 0.26 0.14
H -0.15 1.62 -1.81
H 2.15 0.56 -1.43
H 1.86 1.97 -0.46
H 1.66 0.76 1.54
H 2.92 -0.12 0.70
H 1.36 -1.86 0.01
H 1.13 -1.59 1.73
H -1.08 -1.73 0.64
H -0.41 1.01 1.81

Product (Å), at 23.3 kcal/mol:
C -1.29 -0.90 -1.95
C -0.76 -0.35 -0.87
C -0.25 1.03 -0.50
C 1.28 1.01 -0.48
C 1.79 0.05 0.61
C 0.87 -1.16 0.82
C -0.59 -0.78 0.58
C -0.83 0.72 0.92
O -2.19 1.07 1.06
H -1.67 -1.91 -1.94
H -1.37 -0.34 -2.88
H -2.66 0.70 0.31
H -0.66 1.89 -1.02
H 1.63 0.70 -1.47
H 1.67 2.01 -0.29
H 1.85 0.60 1.55
H 2.81 -0.28 0.38
H 1.13 -1.97 0.13
H 1.00 -1.55 1.83
H -1.30 -1.50 1.00
H -0.31 1.14 1.78

Changing bonds at start, saddle and product (Å; atoms numbered as listed): C1–H12 1.09, 1.78, 3.09; C3–C8 3.41, 2.52, 1.56; O9–H12 2.62, 1.05, 0.96